Calculated relative energies of isomers, kcal/mol (electronic energies, gas phase; best shapes found; from a machine-learned potential, ±0.6 kcal/mol)

isomer,energy
O=C1CN=C1N1CC1,0
C=NC(=C=O)N1CC1,14
C=NC(=C=O)[N+](=C)[CH2-],37